Calculated reactions, lowest barriers found (gas phase, electronic energies; relative to separate molecules; products apart, ions in contact; closed-shell steps only; from a machine-learned potential)

Start: CC(C)(N)C#COC=O
→ C=C(C)C#COC=O.N: barrier 306 ± 3 kJ/mol   reaction energy +61 ± 3 kJ/mol


Start: CC(C)(O)/N=C1\CN1
→ CC(C)=NC(=N)CO: barrier 147 ± 2 kJ/mol   reaction energy -112 ± 2 kJ/mol
→ CC(C)=O.N=C1CN1: barrier 193 ± 2 kJ/mol   reaction energy +41 ± 2 kJ/mol
→ CC(C)=NC1=CN1.O: barrier 289 ± 2 kJ/mol   reaction energy +186 ± 2 kJ/mol
→ CCC(=N)/N=C(\C)O: barrier 298 ± 2 kJ/mol   reaction energy -174 ± 2 kJ/mol
→ C=C(C)/N=C1\CN1.O: barrier 310 ± 2 kJ/mol   reaction energy +71 ± 2 kJ/mol
→ CC(C)(O)NC1=NC1: barrier 311 ± 2 kJ/mol   reaction energy -32 ± 2 kJ/mol


Start: N=C1OCC1Br.O=C(F)/C=C/F
→ F.O=C(/C=C/F)/N=C1\OCC1Br: barrier 150 ± 4 kJ/mol   reaction energy +1 ± 4 kJ/mol
→ OC(F)(/C=C/F)NC1=C(Br)CO1: barrier 192 ± 4 kJ/mol   reaction energy +62 ± 4 kJ/mol
→ N=C1O[C@H]([C@H](F)/C=C(\O)F)[C@H]1Br: barrier 267 ± 4 kJ/mol   reaction energy -26 ± 4 kJ/mol


Start: [N-]=[N+]=C[SiH3-]OO
→ C=[SiH2-]OO.N#N: barrier 146 ± 2 kJ/mol   reaction energy -173 ± 2 kJ/mol
→ OC1N=NO[SiH3-]1: barrier 148 ± 2 kJ/mol   reaction energy -184 ± 2 kJ/mol